Isomers, calculated energies in kJ/mol (electronic energies, gas phase; best shapes found; ±3 kJ/mol)

| isomer | energy |
|---|---|
| CC1(C)C=C(O)C(N)C1 | 0 |
| CC1(C)C[C@H](N)[C@H]1C=O | 66 |
| CC(C)(C=C=O)CCN | 71 |
| CC1(C)[C@@H](C=O)[C@H]1CN | 89 |

---

| isomer | energy |
|---|---|
| O=C1NC=C(Cl)C1=C=S | 0 |
| O=C1N=CC(Cl)C1=C=S | 36 |
| O=C=NCC(Cl)=C=C=S | 103 |
| O=C1C(=C=S)C2(Cl)CN12 | 205 |
| C=C(Cl)C(=C=S)OC#N | 216 |
| C=NC(=O)C(=S)C#CCl | 226 |
| O=C1SC#CC2(Cl)CN12 | 321 |